Easiest reactions found, calculated (gas phase, electronic energies; relative to separate molecules; products apart, ions in contact; closed-shell steps only; from a machine-learned potential)

reaction, barrier, reaction energy (kcal/mol)
COCO/C=C/C=[O+]/C>>C=O.CO/C=C/C=[O+]/C,69 ± 1,8 ± 1
C=C1SCN=C1CO>>C=NC1(CO)SC1=C,52 ± 1,33 ± 1
C=C1SCN=C1CO>>C=NC1(CO)CC1=S,65 ± 1,46 ± 1
C=C1SCN=C1CO>>C=C1SCN/C1=C/O,74 ± 1,14 ± 1
C=C1SCN=C1CO>>Cc1scnc1CO,79 ± 1,-15 ± 1
C=C1SCN=C1CO>>C=c1ncsc1=C.O,90 ± 1,10 ± 1
C=C1SCN=C1CO>>C=C=C(CO)/N=C\S,92 ± 1,38 ± 1
CCC[C@H](C)[C@H](C)CCNO>>CCC[C@H](C)[C@H](C)CC=N.O,63 ± 1,-25 ± 1
CC#CC(CC)CCCl>>C=CC(C#CC)CC.Cl,62 ± 1,20 ± 1
CC#CC(CC)CCCl>>C=CCl.CC=C=CCC,62 ± 1,28 ± 1
CC#CC(CC)CCCl>>C=C.CC=C=CCCCl,63 ± 1,29 ± 1
CC[C-]1[S+]2OC12C.ONCCBr>>CC[C@]1(ONCCBr)SO[C@@H]1C,47 ± 1,-12 ± 1
CC[C-]1[S+]2OC12C.ONCCBr>>CC[C@H]1SO[C@]1(C)N(O)CCBr,51 ± 1,-21 ± 1
C[C@]1(C(=N)S)N[C@H]1Cl>>C[C@]1(C(N)=S)N[C@H]1Cl,31 ± 1,-13 ± 1
C[C@]1(C(=N)S)N[C@H]1Cl>>CC(Cl)(C=N)C(=N)S,53 ± 2,-13 ± 1
C[C@]1(C(=N)S)N[C@H]1Cl>>CC1(C(=N)S)C=N1.Cl,55 ± 1,24 ± 1
C[C@]1(C(=N)S)N[C@H]1Cl>>C[C@]1(C#N)N[C@H]1Cl.S,60 ± 1,10 ± 1
C[C@]1(C(=N)S)N[C@H]1Cl>>C/C(=N\CCl)C(=N)S,74 ± 1,-12 ± 1